Substituent effects on [R]C=CC1CC1, calculated (gas phase, electronic energies; closed-shell steps only; lowest routes found)

R = dimethylamino: CN(C)/C=C/C1CC1 → C=C/C=C\CN(C)C

barrier, reaction energy (kcal/mol)
R = dimethylamino, 56.1 ± 0.6, -4.1 ± 0.6
R = methyl, 61.8 ± 2.0, -7.4 ± 0.2
R = 4-fluorophenyl, 55.5 ± 2.2, -6.3 ± 0.8
R = fluoromethyl, 60.8 ± 2.1, -9.5 ± 0.5
R = 4-pyridyl, 55.8 ± 2.1, -6.2 ± 0.8
R = carboxymethyl, 60.9 ± 2.0, -9.3 ± 0.4
R = acetamido, 61.0 ± 2.1, -5.2 ± 0.6
R = tert-butyl, 61.2 ± 0.4, -8.4 ± 0.4
R = acetoxy, 63.2 ± 2.0, -8.5 ± 0.4